Substitution at oxygen, calculated (electronic energies, gas phase; relative to the pair in contact; products in contact; machine-learned potential, ±0.6 kcal/mol)

barrier, reaction energy in kcal/mol
COCCl.O=[N+]=O → C[O+]([O-])CCl.N#[O+]: 38.0, 31.7
O=[N+]([O-])CCl.[CH2-]C#N → N#CC[O-].O=NCCl: 13.9, -19.7
N#CCCCl.O=[N+]=O → N#[O+].[O-][N+]#CCCCl: 42.5, 11.3
O=C(O)CCl.O=[N+]=O → O=[N+]([O-])O.[O+]#CCCl: 34.0, 23.8
CC#[O+].O=C(O)CCCl → CC(=O)O.[O+]#CCCCl: 19.1, 13.9